Isomers, calculated energies in kcal/mol (gas phase, electronic energies; best shapes found; machine-learned potential, ±0.7 kcal/mol)

C/N=C(\OC)C(=O)CO < C/[NH+]=C(OC)/C([O-])=C/O < C=N/C(OC)=C(/O)CO
0.0, 11.6, 12.8

CS(=O)(=O)NC(=O)NCCl < CS(=O)(=O)/N=C(/O)NCCl < CS(=O)(=O)N/C(O)=N\CCl < CS(=O)(O)=NC(=O)NCCl < CS(=O)([O-])=NC(=O)[NH2+]CCl < C=S(=O)(O)NC(=O)NCCl
0.0, 8.9, 18.9, 23.3, 26.2, 48.2